Computed reactions, easiest found (electronic energies, gas phase; reactants and products apart; from a machine-learned potential)

Reactions of C#Cc1o[nH]c(=N)[n+]1[BH-]1C=NCC1=O
→ C=C=C1ONC(=N)N1[BH-]1C#[N+]CC1=O: energy change 78 ± 4 kJ/mol, activation energy 206 ± 4 kJ/mol  (hydrogen shift)


Reactions of CCC(=O)OC(O)[SiH3]
→ CCC(=O)O.O=C[SiH3]: energy change 64 ± 2 kJ/mol, activation energy 93 ± 2 kJ/mol
→ CC[C@@H]1O[SiH2][C@@H](O)O1: energy change -73 ± 2 kJ/mol, activation energy 227 ± 3 kJ/mol
→ CCC(=O)O.OC=[SiH2]: energy change 160 ± 2 kJ/mol, activation energy 232 ± 2 kJ/mol


Reactions of CC(F)(F)C#N.ClC1C=CC1
→ CC(F)(F)C(=N)C1C=C(Cl)C1: energy change -80 ± 3 kJ/mol, activation energy 135 ± 3 kJ/mol  (addition)
→ CC(F)(F)/C=N/[C@@H]1C=C[C@H]1Cl: energy change -43 ± 3 kJ/mol, activation energy 177 ± 3 kJ/mol  (addition)
→ CC(F)(F)C1=N[C@@H]2C[C@H]1[C@H]2Cl: energy change -80 ± 3 kJ/mol, activation energy 294 ± 3 kJ/mol


Reactions of P[C@@H]1N2C[C@]12Br
→ C=N/C(Br)=C\P: energy change -132 ± 2 kJ/mol, activation energy 138 ± 2 kJ/mol
→ C=C(Br)/N=C/P: energy change -133 ± 2 kJ/mol, activation energy 142 ± 2 kJ/mol
→ PC(Br)C1=NC1: energy change -51 ± 2 kJ/mol, activation energy 177 ± 9 kJ/mol
→ PC1N=C1CBr: energy change -52 ± 2 kJ/mol, activation energy 206 ± 9 kJ/mol


Reactions of O[C@@]1(F)COC[C@@H]1Cl
→ F.O=C1COCC1Cl: energy change 40 ± 2 kJ/mol, activation energy 189 ± 2 kJ/mol  (loss of hydrogen fluoride)
→ F.OC1=COCC1Cl: energy change 77 ± 2 kJ/mol, activation energy 256 ± 2 kJ/mol  (loss of hydrogen fluoride)
→ Cl.OC1(F)C=COC1: energy change 51 ± 2 kJ/mol, activation energy 282 ± 2 kJ/mol  (loss of hydrogen chloride)
→ O[C@@H]1COC[C@@]1(F)Cl: energy change 31 ± 2 kJ/mol, activation energy 292 ± 2 kJ/mol
→ O[C@@]1(F)CO[C@H](Cl)C1: energy change -22 ± 2 kJ/mol, activation energy 294 ± 2 kJ/mol
→ Cl.O=C(F)C1COC1: energy change 72 ± 2 kJ/mol, activation energy 322 ± 2 kJ/mol  (loss of hydrogen chloride)


Reactions of CCC#CNS.CCSC#CO
→ CC/C=C(\NS)C(=C=O)SCC: energy change -324 ± 4 kJ/mol, activation energy 10 ± 4 kJ/mol  (addition)